Substituent effects on [R]C1=NOCC1 ([1,3] shift of a group), calculated (electronic energies, gas phase; closed-shell steps only; lowest routes found)

R = methyl: CC1=NOCC1 → CC1(N=O)CC1

barrier, reaction energy (kcal/mol)
R = dihydroxyboryl, 59.0 ± 2.1, 30.6 ± 0.6
R = isopropyl, 61.8 ± 2.1, 30.5 ± 0.6
R = amino, 62.2 ± 2.0, 31.4 ± 0.4
R = methyl, 62.2 ± 2.0, 29.6 ± 0.4
R = trifluoromethoxy, 63.2 ± 2.1, 28.8 ± 0.7
R = methoxy, 63.6 ± 2.1, 35.0 ± 0.5